[3,3] sigmatropic shift, calculated (electronic energies, gas phase; closed-shell steps only; from a machine-learned potential)

reaction energy in kJ/mol
CC/C=C(/O)NSC=C(C)C | CCC(C(=N)O)C(C)(C)C=S | -75 ± 3
N#CC(=O)OC1C=C1S | N#CC(=O)OC1(S)C=C1 | +26 ± 3
C=C=C(C)C(C)(C)C=S | CC#CCSC=C(C)C | 0 ± 3
CC[C@H](C#COC)[C@H](N)C=O | CCC=C=C(OC)O/C=C/N | +37 ± 3
C=C/C=C/CCC(=C)C | C=CC(C=C)CC(=C)C | +28 ± 2
O=C(O)CC1C=CC=C1 | C=C(O)OC1C=CC=C1 | +161 ± 2